Calculated start, saddle point and product (electronic energies, gas phase; machine-learned potential, ±0.6 kcal/mol)

B[C@H]1C=C2CC(=C)[C@@H]1C2 → BC(=C)CC1=CC=CC1

20
reactant, positions in Å
B 0.59 1.70 -1.49
C 0.28 0.17 -1.53
C 1.36 -0.71 -0.89
C 0.72 -1.54 -0.01
C 0.62 -0.95 1.39
C -0.39 0.16 0.97
C -0.79 1.18 1.72
C -0.87 -0.14 -0.47
C -0.73 -1.66 -0.46
H -0.24 2.45 -1.91
H 1.59 2.14 -1.01
H -0.09 -0.13 -2.52
H 2.33 -0.28 -0.66
H 0.19 -1.62 2.14
H 1.54 -0.52 1.76
H -0.42 1.32 2.73
H -1.49 1.91 1.34
H -1.84 0.31 -0.70
H -1.37 -2.16 0.27
H -0.85 -2.11 -1.44

20
transition state, 22.6 kcal/mol above the reactant
B 0.34 1.27 -0.77
C 0.29 0.00 -1.80
C 1.35 -0.84 -1.15
C 0.79 -1.42 -0.03
C 0.86 -0.58 1.23
C -0.16 0.50 0.79
C -1.00 1.13 1.61
C -0.86 -0.19 -0.87
C -0.71 -1.56 -0.30
H -0.36 2.20 -1.04
H 1.43 1.48 -0.33
H 0.13 0.19 -2.85
H 2.38 -0.52 -1.18
H 0.54 -1.08 2.14
H 1.84 -0.11 1.37
H -0.94 0.99 2.68
H -1.73 1.84 1.24
H -1.82 0.28 -1.06
H -1.30 -1.76 0.60
H -0.92 -2.30 -1.07

20
product, -50.5 kcal/mol relative to the reactant
B 0.25 2.32 0.90
C 0.35 -1.02 -2.69
C 1.18 -0.57 -1.56
C 0.46 -0.63 -0.42
C 0.89 -0.26 0.96
C 0.09 0.91 1.49
C -0.77 0.75 2.52
C -0.87 -1.36 -2.23
C -0.92 -1.13 -0.75
H -0.45 3.20 1.30
H 1.08 2.56 0.08
H 0.69 -1.08 -3.71
H 2.20 -0.24 -1.64
H 0.78 -1.12 1.63
H 1.95 0.00 0.94
H -0.90 -0.21 3.02
H -1.35 1.58 2.88
H -1.70 -1.72 -2.82
H -1.69 -0.40 -0.47
H -1.16 -2.05 -0.20

Changing bonds at start, saddle and product (Å; atoms numbered as listed): B1–C2 1.56, 1.64, 4.91; C6–C8 1.54, 1.93, 4.46; B1–C6 3.06, 1.81, 1.54